Computed activation energies (gas phase, electronic energies; ±0.019 eV)

**CC(=O)OCP(=O)(O)O**
1. CC1(O)OCP(=O)(O)O1; barrier 1.41 eV
2. C=C1OCP(O)(O)(O)O1; barrier 2.10 eV
3. CC(=O)OCP(=O)([O-])[OH2+]; barrier 2.16 eV
4. CC(=O)OP1(O)(O)CO1; barrier 2.23 eV
5. CC1(O)OC=P(O)(O)O1; barrier 2.93 eV
**O=P(O)(O)CF**
1. O=P([O-])([OH2+])CF; barrier 1.93 eV
2. F.O=P1(O)CO1; barrier 2.62 eV
3. OP1(O)(F)CO1; barrier 2.85 eV
4. OP(O)(O)=CF; barrier 2.90 eV
5. CF.O=P(=O)O; barrier 2.98 eV
6. O.[O-]/[P+](O)=C\F; barrier 3.73 eV
**CC(Cl)CC[O-]**
1. C=CCCO.[Cl-]; barrier 0.39 eV
2. CC1CCO1.[Cl-]; barrier 0.53 eV
3. C=CC.C=O.[Cl-]; barrier 0.64 eV
4. C[C-](Cl)CCO; barrier 0.80 eV
5. C/C=C/CO.[Cl-]; barrier 1.39 eV